Easiest calculated reactions found for C=C(C)COCOC, by partner (gas phase, electronic energies; reactants and products apart; closed-shell steps only; ±0.7 kcal/mol)

| partner | products | barrier (kcal/mol) | reaction energy (kcal/mol) |
|---|---|---|---|
| methylborane | CBCC(C)COCOC | 0 | -31 |
| performic acid | COCOCC1(C)CO1.O=CO | 19 | -49 |
| methyl azide | COCOCC1(C)CN(C)N=N1 | 28 | -30 |
| hydrogen bromide | COCOCC(C)(C)Br | 30 | -21 |
| 1,3-butadiene | COCOCC1(C)CC=CCC1 | 30 | -41 |
| furan | C=C(COCOC)CC1CC=CO1 | 41 | -6 |
| dimethylamine | COCOCC(C)CN(C)C | 51 | -19 |
| methanethiol | COCOCC(C)CSC | 60 | -21 |
| boron trifluoride | C=C(C)C[O+](C)[B-](F)(F)F.C=O | 78 | +1 |